Computed activation energies (electronic energies, gas phase; relative to the pair in contact; ±0.6 kcal/mol)

reactant: C=[N+]([O-])[O-].CSC=C=O
product: CC[N+](=O)[O-].O=C=C[S-]
barrier: 30.5 kcal/mol